Calculated relative energies of isomers, eV (gas phase, no zero-point energy; best shapes found; machine-learned potential)

| isomer | energy |
|---|---|
| C=C=CC/C=C/C(F)=C\Cl | 0.00 |
| C#CCC(C=C)/C(F)=C\Cl | 0.25 ± 0.03 |
| C[C@@H]1C=C=C[C@@H]1/C(F)=C\Cl | 1.55 ± 0.09 |

| isomer | energy |
|---|---|
| CCS/C=N/C(C)=N | 0.00 |
| CC(=N)NC1CCS1 | 0.04 ± 0.02 |
| CCS/C=N\C(C)=N | 0.12 ± 0.02 |
| CC(=N)/N=C/CCS | 0.19 ± 0.02 |

| isomer | energy |
|---|---|
| C[C@H]1O[C@@H](C)[C@@H](Cl)O1 | 0.00 |
| C[C@H]1OCC[C@@H](Cl)O1 | 0.08 ± 0.02 |
| C=C[C@@H](Cl)O[C@@H](C)O | 0.52 ± 0.02 |

| isomer | energy |
|---|---|
| CC1C=CN=C1 | 0.00 |
| C/C=C1/C=NC1 | 1.13 ± 0.02 |
| C=CC1C=NC1 | 1.26 ± 0.02 |
| C/C=C1/C=CN1 | 1.40 ± 0.02 |
| C=CC1C=CN1 | 1.55 ± 0.02 |
| C[C@@H]1[C@@H]2C=N[C@H]12 | 1.96 ± 0.02 |

| isomer | energy |
|---|---|
| CC1=C(Cl)C(F)CC1 | 0.00 |
| C/C=C(C)\C(Cl)=C\F | 0.97 ± 0.02 |
| C=CC(C)/C(Cl)=C/F | 1.14 ± 0.02 |
| C=C[C@@]1(C)[C@H](F)[C@H]1Cl | 1.50 ± 0.02 |

| isomer | energy |
|---|---|
| CC1(OC(=O)Br)OCC(=O)O1 | 0.00 |
| CC(=O)OCC(=O)OC(=O)Br | 0.07 ± 0.03 |
| CC(=O)OC(=O)COC(=O)Br | 0.07 ± 0.03 |
| C=C(OCC(=O)O)OC(=O)Br | 1.12 ± 0.03 |